Calculated reactions, lowest barriers found (gas phase, no zero-point energy; products apart; machine-learned potential, ±0.5 kcal/mol)

**OCOC(O)CF**
* C=O.OC(O)CF, activation energy 50.4 kcal/mol, ΔE = 16.6 kcal/mol  (loss of formaldehyde)
* O=CCF.OCO, activation energy 51.1 kcal/mol, ΔE = 15.7 kcal/mol
* C=C(O)OCO.F, activation energy 71.8 kcal/mol, ΔE = 9.7 kcal/mol  (loss of hydrogen fluoride)
* O.OCO/C=C\F, activation energy 75.1 kcal/mol, ΔE = 23.9 kcal/mol  (loss of water)
* O/C=C/F.OCO, activation energy 77.2 kcal/mol, ΔE = 26.0 kcal/mol